Computed activation energies (gas phase, electronic energies; closed-shell steps only; from a machine-learned potential)

{
 "reactant": "FC(F)(F)O/C=C/CS",
 "reactions_kcal_mol": [
  {
   "product": "FC(F)(F)/[O+]=C/CC[S-]",
   "barrier": 55.2,
   "error": 2.1,
   "type": "[1,3] hydrogen shift"
  },
  {
   "product": "FC(F)(F)OCC1CS1",
   "barrier": 59.8,
   "error": 0.6
  },
  {
   "product": "F/C=C/CS.O=C(F)F",
   "barrier": 76.5,
   "error": 0.6
  }
 ]
}


{
 "reactant": "O=C(O)/C=C\\c1cccc(O)c1",
 "reactions_kcal_mol": [
  {
   "product": "O=C1C=CC2(C=C(O)C=CC2)O1",
   "barrier": 59.5,
   "error": 0.5
  },
  {
   "product": "C=Cc1cccc(O)c1.O=C=O",
   "barrier": 64.3,
   "error": 0.5,
   "type": "loss of carbon dioxide"
  }
 ]
}


{
 "reactant": "CC(=O)Nc1cccc(/C=C/O)c1",
 "reactions_kcal_mol": [
  {
   "product": "C.O=C=Nc1cccc(/C=C/O)c1",
   "barrier": 85.4,
   "error": 0.9,
   "type": "loss of methane"
  }
 ]
}


{
 "reactant": "C=C(C)c1cccc(/C=C/S(C)=O)c1",
 "reactions_kcal_mol": [
  {
   "product": "C=C(C)c1cccc(/C=C/[S+]([CH2-])O)c1",
   "barrier": 51.1,
   "error": 1.0,
   "type": "[1,3] hydrogen shift"
  }
 ]
}


{
 "reactant": "F/C=C/c1ccccc1",
 "reactions_kcal_mol": [
  {
   "product": "F[C@H]1C=C2C=CC=C[C@@H]21",
   "barrier": 53.6,
   "error": 0.6,
   "type": "ring closure (ring of 4)"
  },
  {
   "product": "C#Cc1ccccc1.F",
   "barrier": 75.9,
   "error": 0.6,
   "type": "loss of hydrogen fluoride"
  }
 ]
}


{
 "reactant": "NC(=O)c1cccc(/C=C\\Br)c1",
 "reactions_kcal_mol": [
  {
   "product": "Br/C=C\\c1ccccc1.N=C=O",
   "barrier": 81.7,
   "error": 0.9,
   "type": "loss of isocyanic acid"
  }
 ]
}


{
 "reactant": "Fc1ccc(-c2cccc(/C=C/C3CO3)c2)cc1",
 "reactions_kcal_mol": [
  {
   "product": "CC(=O)/C=C/c1cccc(-c2ccc(F)cc2)c1",
   "barrier": 63.7,
   "error": 2.4
  }
 ]
}


{
 "reactant": "Nc1cccc(/C=C\\C(F)(F)F)c1",
 "reactions_kcal_mol": [
  {
   "product": "NC1=CC2=C[C@H](C(F)(F)F)[C@@H]2C=C1",
   "barrier": 56.1,
   "error": 0.9,
   "type": "ring closure (ring of 4)"
  },
  {
   "product": "NC1=CC=C/C(=C/C=C(F)F)C1F",
   "barrier": 76.5,
   "error": 0.9,
   "type": "[1,5] shift of a group"
  },
  {
   "product": "N=C1C=CC=C(/C=C\\C(F)(F)F)C1",
   "barrier": 79.7,
   "error": 0.9,
   "type": "hydrogen shift"
  },
  {
   "product": "N=C1C=C(/C=C\\C(F)(F)F)C=CC1",
   "barrier": 81.9,
   "error": 0.9,
   "type": "[1,3] hydrogen shift"
  }
 ]
}